[R]C=CN(C)C with vinyl alcohol (addition): calculated barriers against R (gas phase, electronic energies; relative to separate molecules; lowest routes found; from a machine-learned potential, ±3 kJ/mol)

R = acetyl: C=CO.CC(=O)/C=C/N(C)C → CC(=O)C(CC=O)CN(C)C

barrier, kJ/mol
C=CO.CN(C)/C=C/CN → CN(C)CC(CN)CC=O: 151
C=CO.COC/C=C/N(C)C → COCC(CC=O)CN(C)C: 153
C=CO.CN(C)/C=C/C1CC1 → CN(C)CC(CC=O)C1CC1: 148
C=CN(C)C.C=CO → CN(C)CCCC=O: 147
C=CO.CC(=O)/C=C/N(C)C → CC(=O)C(CC=O)CN(C)C: 185